Calculated reactions (electronic energies, gas phase; relative to separate molecules; closed-shell steps only)

reaction, barrier (kcal/mol)
CO/C(F)=C(\CN)C(=N)O>>CO/C(F)=C(\CN)C(N)=O,32 ± 1
CO/C(F)=C(\CN)C(=N)O>>NC/C(=C(/N)O)C1(F)CO1,76 ± 1
N/C=C\OC(=O)C(Br)OC=O>>O=CO[C@H](Br)[C@@]1(O)NC=CO1,50 ± 1
N/C=C\OC(=O)C(Br)OC=O>>N/C=C\O/C(O)=C(\Br)OC=O,58 ± 1
N/C=C\OC(=O)C(Br)OC=O>>N=CC=O.O=COC(Br)C=O,62 ± 1
N/C=C\OC(=O)C(Br)OC=O>>N/C=C\O/C(O)=C(/Br)OC=O,70 ± 1
C=C1CC[C@](S)(Cl)[C@H]1C>>C=C1CCC(S)=C1C.Cl,39 ± 1
C=C1CC[C@](S)(Cl)[C@H]1C>>C=C1CCC(=S)C1C.Cl,42 ± 1
C=C1CC[C@](S)(Cl)[C@H]1C>>C/C=C(\C)CCC(=S)Cl,44 ± 1
C=C1CC[C@](S)(Cl)[C@H]1C>>C=C1CC=C(Cl)C1C.S,67 ± 2
CC(=O)/C(C)=C/C(O)(O)O>>CC(=O)/C(C)=C/C(=O)O.O,42 ± 1
CC(=O)/C(C)=C/C(O)(O)O>>C=C(C)C(C)=O.O=C(O)O,74 ± 1
C/C(N)=C/O.CPC1(C)CC1>>C[C@H](N)[C@@H](O)P(C)C1(C)CC1,48 ± 1
CCC(C)(C)/N=C/C=N>>C=C.CC(C)=NCC=N,57 ± 1
CCC(C)(C)/N=C/C=N>>CCC(C)(C)NC=C=N,71 ± 1
CCC(C)(C)/N=C/C=N>>C#N.[C-]#[N+]C(C)(C)CC.[H][H],82 ± 1